Easiest reactions found, calculated (gas phase, electronic energies; closed-shell steps only; ±0.5 kcal/mol)

Start: CN/C(=C/N)CBr
1. C/N=C(/CN)CBr; Ea = 62.6 kcal/mol   ΔE = +0.2 kcal/mol